Loss of methylamine: 11 computed examples (gas phase, no zero-point energy; products apart; closed-shell steps only; ±0.6 kcal/mol)

barrier, reaction energy in kcal/mol
CC(=O)C(S)CN>>CC(=O)C=S.CN  68.0  28.7
CN[C@H](CSC)[C@H](C)O>>CN.CS/C=C\C(C)O  57.8  18.8
CNC(C)(N[SiH3])OON>>C/C(=N\[SiH3])OON.CN  45.4  17.2
CNC(O)=C=CNSC>>CN.CSNC=C=C=O  36.9  4.8
C=C=C[C@H](C)[C@@](O)(Cl)NC>>C=C=CC(C)C(=O)Cl.CN  39.4  11.4
C/C=C(/C)C(C)(F)NC>>C=C(F)/C(C)=C\C.CN  75.5  25.6
C/C=C(/C)C(C)(F)NC>>C=C/C(C)=C(\C)F.CN  59.5  22.3
CC[C@H](C)[C@](C)(CC)NC>>C/C=C(\C)C(C)CC.CN  70.7  14.9
CC[C@](C)(Br)[C@@H](C)CNC>>C=C(C)C(C)(Br)CC.CN  65.0  15.9
CNC(C)(C)[C@H](N)[C@H](C)Cl>>C=C(C)[C@H](N)[C@H](C)Cl.CN  66.8  16.2
CNCNC(C)C>>C=NC(C)C.CN  56.6  14.5